Calculated relative energies of isomers, kJ/mol (electronic energies, gas phase; best shapes found; ±3 kJ/mol)

| isomer | energy |
|---|---|
| CC(O)CC(=P)CO | 0 |
| CC(C)OC(=P)CO | 7 |
| C[C@@H]1C[C@](P)(CO)O1 | 26 |

| isomer | energy |
|---|---|
| COc1ccc(CC#[NH+])cc1 | 0 |
| C[O+]=C1C=CC(=CC=N)C=C1 | 7 |
| C[O+]=C1C=CC(C=C=N)C=C1 | 96 |
| CO[C@]12C=C[C@@]3(C=C1)CC3=[NH+]2 | 250 |